Lowest calculated barriers found (gas phase, electronic energies; relative to separate molecules; products apart, ions in contact; closed-shell steps only; machine-learned potential)

C/C=C/OCC.CSCN1CC1

| product | barrier (kJ/mol) | reaction energy (kJ/mol) |
|---|---|---|
| CCOCC(C)CSCN1CC1 | 405 ± 4 | -77 ± 4 |

CCn1nc(C)[nH]os1.N=CC(=S)Cl

| product | barrier (kJ/mol) | reaction energy (kJ/mol) |
|---|---|---|
| CCn1nc(C)n(C(S)(Cl)C=N)os1 | 138 ± 4 | -23 ± 4 |
| C=C1NOSN(CC)N1SC(Cl)C=N | 223 ± 4 | 48 ± 4 |
| Cc1nn(CCC(=S)C=N)so[nH]1.Cl | 290 ± 4 | -3 ± 4 |

CC(C)(Cl)/C(O)=C\N

| product | barrier (kJ/mol) | reaction energy (kJ/mol) |
|---|---|---|
| CC(C)=C(O)C=N.Cl | 67 ± 2 | 18 ± 2 |
| CC(C)(Cl)C(=O)CN | 240 ± 2 | -49 ± 2 |
| C.C/C(Cl)=C(/O)C=N | 292 ± 2 | 45 ± 2 |
| CC(C)(Cl)C#CN.O | 303 ± 2 | 115 ± 2 |

C/C=C(/S)CCl

| product | barrier (kJ/mol) | reaction energy (kJ/mol) |
|---|---|---|
| C=CC(=C)S.Cl | 202 ± 2 | 68 ± 2 |
| C=C(S)C(C)Cl | 225 ± 2 | -7 ± 2 |
| CCC(=S)CCl | 232 ± 2 | -8 ± 2 |
| C=CC(=S)CCl.[H][H] | 316 ± 2 | 143 ± 2 |
| CC#CCCl.S | 363 ± 2 | 139 ± 2 |
| CC=C=CCl.S | 371 ± 2 | 147 ± 2 |

CC(N)C=S.NCC1=CNO1

| product | barrier (kJ/mol) | reaction energy (kJ/mol) |
|---|---|---|
| C[C@H](N)[C@@H](S)[C@]1(CN)C=NO1 | 44 ± 4 | -158 ± 3 |
| CC(N)CSNCC1=CNO1 | 197 ± 3 | -49 ± 3 |
| C[C@H](C=S)N[C@]1(CN)CNO1 | 228 ± 3 | -113 ± 3 |

C=C1OCC1NC

| product | barrier (kJ/mol) | reaction energy (kJ/mol) |
|---|---|---|
| C=C=O.C=CNC | 253 ± 2 | 6 ± 2 |
| CN1[C@H]2CO[C@]21C | 297 ± 2 | 49 ± 2 |
| C=C=CNC.C=O | 351 ± 2 | 105 ± 2 |
| C#CC(CO)NC | 355 ± 2 | 33 ± 2 |

O=C1[C@@H]2C[C@@H](C2)N1O

| product | barrier (kJ/mol) | reaction energy (kJ/mol) |
|---|---|---|
| [O-][N+]1=C(O)[C@@H]2C[C@H]1C2 | 107 ± 2 | 84 ± 2 |
| O=C1C2CC(C2)[NH+]1[O-] | 218 ± 2 | 103 ± 2 |

CO[C@H](S)[C@@](O)(F)[C@@H](C)P

| product | barrier (kJ/mol) | reaction energy (kJ/mol) |
|---|---|---|
| CO.C[C@@H](P)[C@](O)(F)C=S | 174 ± 3 | 80 ± 3 |
| CO[C@H](S)C(=O)[C@@H](C)P.F | 176 ± 3 | 41 ± 3 |
| CO/C(S)=C(/O)C(C)P.F | 219 ± 3 | 67 ± 3 |
| COC(S)/C(O)=C(\C)P.F | 252 ± 3 | 83 ± 3 |
| CO[C@H](C(=O)F)[C@@H](C)P.S | 271 ± 3 | 22 ± 3 |

C[C@H]1N=N[C@@H]1O

| product | barrier (kJ/mol) | reaction energy (kJ/mol) |
|---|---|---|
| C/C=N/N=C/O | 102 ± 2 | -92 ± 2 |
| C/C=C/O.N#N | 143 ± 9 | -236 ± 2 |

C=CC[SH+]COC

| product | barrier (kJ/mol) | reaction energy (kJ/mol) |
|---|---|---|
| C=CCSC[OH+]C | 99 ± 2 | -6 ± 2 |
| CCC/[S+]=C/OC | 170 ± 2 | -96 ± 2 |
| C=CCC[SH+]OC | 321 ± 3 | 29 ± 2 |
| C=CC[SH+][C]OC.[H][H] | 379 ± 2 | 285 ± 2 |

C=C[C@](C)(Br)[C@H](N)Cl

| product | barrier (kJ/mol) | reaction energy (kJ/mol) |
|---|---|---|
| C=CC(C)(Br)C=N.Cl | 119 ± 2 | 75 ± 2 |
| Br.C=CC(=C)C(N)Cl | 203 ± 2 | 84 ± 2 |
| Br.C=C/C(C)=C(\N)Cl | 216 ± 9 | 71 ± 3 |
| C/C=C(/C)Br.N=CCl | 217 ± 2 | 78 ± 2 |
| Br.C=C=C(C)C(N)Cl | 245 ± 2 | 126 ± 3 |

C=C(Cl)N(C)P.ClCOC1CC1

| product | barrier (kJ/mol) | reaction energy (kJ/mol) |
|---|---|---|
| CN(P)C(C)(Cl)C1(OCCl)CC1 | 297 ± 4 | -101 ± 4 |
| C[NH+](P)[C-](Cl)CC1CC1OCCl | 322 ± 4 | 139 ± 4 |